Calculated relative energies of isomers, kcal/mol (gas phase, electronic energies; best shapes found)

| isomer | energy |
|---|---|
| C=C(CC(C=O)C1CC1)C(F)F | 0.0 |
| C=C(CO/C=C/C=C/C)C(F)F | 5.1 ± 0.8 |
| C=C(CO/C=C/C1CC1)C(F)F | 17.6 ± 0.8 |

---

| isomer | energy |
|---|---|
| CC1=NCC(N)O1 | 0.0 |
| C/C(O)=N/CC=N | 12.6 ± 0.5 |
| C/C(O)=N/C=C/N | 14.8 ± 0.5 |
| CC(=O)N1CC1N | 21.5 ± 0.5 |
| C[C@]1(O)N[C@@H]2CN21 | 47.0 ± 0.5 |

---

| isomer | energy |
|---|---|
| CCPC(N)C(=N)CC | 0.0 |
| CCC(=N)C(C)PCN | 1.6 ± 0.6 |
| CC[C@]1(N)[C@@H](C)P[C@@H]1N | 3.4 ± 0.6 |
| CC[C@@](N)(C=N)[C@@H](C)P | 5.2 ± 0.6 |

---

| isomer | energy |
|---|---|
| COC(=C=O)C(C)N=C=S | 0.0 |
| COC#COC1=NCCS1 | 39.0 ± 0.7 |
| C/C=N\C(=S)OC#COC | 49.7 ± 0.7 |

---

| isomer | energy |
|---|---|
| C=C(C#CC)CCC=O | 0.0 |
| C=COCC(=C)C#CC | 17.9 ± 0.4 |
| CC1=C=C2COC(C1)C2 | 24.5 ± 0.4 |

---

| isomer | energy |
|---|---|
| C=C[SiH](C)F | 0.0 |
| F[SiH]1CCC1 | 5.1 ± 0.3 |
| CC/C=[SiH]\F | 35.5 ± 0.3 |

---

| isomer | energy |
|---|---|
| C#CC(CC)C(C)=O | 0.0 |
| C#C/C(CC)=C(\C)O | 5.1 ± 0.3 |
| C#CC(CC)C(=C)O | 11.3 ± 0.3 |
| CCC1=C=COC1C | 36.3 ± 0.3 |

---

| isomer | energy |
|---|---|
| C[C@H]1SC=N[C@@H]1O | 0.0 |
| CCS/C=N\C=O | 10.6 ± 0.5 |
| CCO/C=N\C=S | 23.8 ± 0.5 |

---

| isomer | energy |
|---|---|
| CC(C)C1CC=COC1 | 0.0 |
| CC(C)C1=COCC1C | 1.5 ± 0.4 |
| C=CCC(C=O)C(C)C | 6.1 ± 0.4 |
| C=CCO/C=C/C(C)C | 22.6 ± 0.4 |
| C=CCOCC=C(C)C | 25.3 ± 0.4 |

---

| isomer | energy |
|---|---|
| CC(=S)SC(C)CF | 0.0 |
| CC(CF)CC(=S)S | 2.2 ± 0.6 |
| C=C(S)SC(C)CF | 11.7 ± 0.6 |
| C=C([S-])[SH+]C(C)CF | 43.5 ± 0.6 |